Calculated reaction energies (gas phase, no zero-point energy; machine-learned potential, ±3 kJ/mol)

CNS[SH+:1][SiH:5](Cl)[BH-:4]=[C:3]=[S:2]>>CNS[S:1][SiH:5](Cl)[C:3]([SH:2])=[BH:4]
broken S1-H6, B4-Si5; formed H6-S2, C3-Si5
reaction energy -111 kJ/mol